Easiest reactions found, calculated (electronic energies, gas phase; relative to separate molecules; products apart, ions in contact; machine-learned potential, ±0.5 kcal/mol)

Reactant: C=CN(N)CCl.OCC(Cl)CS
Product: C/C=[N+](/N)CCl.OCC(Cl)C[S-]
Barrier: 32.2 kcal/mol
Reaction energy: 20.9 kcal/mol

Reactant: C=CN(N)CCl.OCC(Cl)CS
Product: C[C@@H](OC[C@@H](Cl)CS)N(N)CCl
Barrier: 43.1 kcal/mol
Reaction energy: -15.7 kcal/mol

Reactant: C=CN(N)CCl.OCC(Cl)CS
Product: NN(CCl)CC[C@@H](S)[C@@H](Cl)CO
Barrier: 88.6 kcal/mol
Reaction energy: -17.8 kcal/mol


Reactant: C=C=C[C@@](C=O)(CC)[C@@H](C)O
Product: C=C/C=C(/C=O)CC.CC=O
Barrier: 40.5 kcal/mol
Reaction energy: -6.8 kcal/mol

Reactant: C=C=C[C@@](C=O)(CC)[C@@H](C)O
Product: C=C.C=C/C=C(\C=O)C(C)O
Barrier: 50.9 kcal/mol
Reaction energy: 8.2 kcal/mol

Reactant: C=C=C[C@@](C=O)(CC)[C@@H](C)O
Product: C=C=CC(C=C)(C=O)CC.O
Barrier: 73.3 kcal/mol
Reaction energy: 15.1 kcal/mol

Reactant: C=C=C[C@@](C=O)(CC)[C@@H](C)O
Product: C.C=C=CC(C=O)(C=O)CC
Barrier: 92.0 kcal/mol
Reaction energy: 12.8 kcal/mol